Lowest calculated barriers found (gas phase, no zero-point energy; products apart; machine-learned potential)

product, barrier, reaction energy (kJ/mol)

# NCN(OC(F)(F)F)C(=O)O
C=N.OC(O)=NOC(F)(F)F	158 ± 3	140 ± 3
NCNOC(F)(F)F.O=C=O	179 ± 3	-15 ± 3
NCO/C(O)=N/OC(F)(F)F	190 ± 3	59 ± 3
C=N.O=C(O)NOC(F)(F)F	205 ± 3	103 ± 3
C=NOC(F)(F)F.NC(=O)O	223 ± 3	21 ± 3
N/C=N\C(=O)O.OC(F)(F)F	272 ± 3	-156 ± 3
O.O=C1NCN1OC(F)(F)F	300 ± 3	113 ± 3

# CC#CN(C(=O)O)c1ccc(C(F)(F)F)cc1
CC=C=Nc1ccc(C(F)(F)F)cc1.O=C=O	163 ± 5	-61 ± 5

# CP(C)N(C(=O)O)C(F)(F)F
CP(C)NC(F)(F)F.O=C=O	167 ± 3	-41 ± 3
CP(C)O.O=C=NC(F)(F)F	197 ± 3	57 ± 3
C=PC.OC(O)=NC(F)(F)F	243 ± 3	178 ± 3
C=PC.O=C(O)NC(F)(F)F	274 ± 3	123 ± 3
CPCN(C(=O)O)C(F)(F)F	357 ± 3	58 ± 3

# O=CN(C(=O)O)[N+](=O)[O-]
O=C/N=[N+](\[O-])O.O=C=O	58 ± 3	-12 ± 3
O=CO/[N+]([O-])=N/C(=O)O	121 ± 3	41 ± 3
O=C(O)/N=C/O[N+](=O)[O-]	124 ± 3	70 ± 3
O=C(O)[N-][N+](=O)O.[C-]#[O+]	150 ± 3	15 ± 3
O=C/N=[N+](\[O-])OC(=O)O	158 ± 3	51 ± 3
O=C/N=C(\O)O[N+](=O)[O-]	165 ± 3	77 ± 3
O=C=NC(=O)O.O=NO	249 ± 3	-100 ± 3

# Nc1ccc(NC(=O)O)cc1
Nc1ccc(N)cc1.O=C=O	188 ± 3	11 ± 3
Nc1ccc(N=C(O)O)cc1	211 ± 3	74 ± 3
Nc1ccc(N=C=O)cc1.O	236 ± 3	95 ± 3
N=C1C=CC(NC(=O)O)=CC1	343 ± 3	113 ± 3
NC1=CC/C(=N/C(=O)O)C=C1	349 ± 3	139 ± 3

# O=C(O)N(c1ccc(F)cc1)C(F)(F)F
Fc1ccc(NC(F)(F)F)cc1.O=C=O	173 ± 4	-33 ± 4
FC1=CC/C(=N\C(F)(F)F)C=C1.O=C=O	245 ± 4	75 ± 4

# CN(O)C(=O)O
CNO.O=C=O	160 ± 2	-1 ± 2
CN1OC1=O.O	177 ± 2	150 ± 2
C=NC(=O)O.O	287 ± 2	-66 ± 2
CN1OC1(O)O	302 ± 9	112 ± 2
CO/C(O)=N/O	332 ± 2	74 ± 2

# COc1ccc(N(CO)C(=O)O)cc1
COc1ccc(NCO)cc1.O=C=O	194 ± 4	14 ± 4
C=O.COc1ccc(N=C(O)O)cc1	234 ± 4	150 ± 4
C=O.COc1ccc(NC(=O)O)cc1	253 ± 4	74 ± 4